Computed reactions, easiest found (electronic energies, gas phase; reactants and products apart; closed-shell steps only; from a machine-learned potential)

Reactant: C=CC(Cl)=C=O.OC1(Cl)SS1
Product: C/C=C(/Cl)C(=O)OC1(Cl)SS1
Barrier: 1.15 ± 0.03 eV
Reaction energy: -1.58 ± 0.03 eV

Reactant: C=CC(Cl)=C=O.OC1(Cl)SS1
Product: C=C[C@@]1(Cl)S[C@](O)(Cl)SC1=O
Barrier: 1.30 ± 0.09 eV
Reaction energy: -1.91 ± 0.03 eV

Reactant: C=CC(Cl)=C=O.OC1(Cl)SS1
Product: C=C/C(Cl)=C(/O)OC1(Cl)SS1
Barrier: 1.61 ± 0.03 eV
Reaction energy: -0.79 ± 0.03 eV

* * *

Reactant: C=NCC(C)(C)O
Product: C=NC.CC(C)=O
Barrier: 2.18 ± 0.02 eV
Reaction energy: 0.59 ± 0.02 eV

Reactant: C=NCC(C)(C)O
Product: CC1(C)CNCO1
Barrier: 2.39 ± 0.02 eV
Reaction energy: -0.27 ± 0.02 eV

Reactant: C=NCC(C)(C)O
Product: C=C(C)O.C=NC
Barrier: 2.72 ± 0.02 eV
Reaction energy: 1.07 ± 0.02 eV

Reactant: C=NCC(C)(C)O
Product: C=NCC(=C)C.O
Barrier: 3.11 ± 0.02 eV
Reaction energy: 0.79 ± 0.02 eV

Reactant: C=NCC(C)(C)O
Product: C=[NH+][CH-]C(C)(C)O
Barrier: 3.29 ± 0.02 eV
Reaction energy: 1.39 ± 0.02 eV

Reactant: C=NCC(C)(C)O
Product: C.C=NCC(C)=O
Barrier: 3.83 ± 0.02 eV
Reaction energy: 0.51 ± 0.02 eV

* * *

Reactant: CC[CH+]CS(C)=O
Product: CCC1C[S+](C)O1
Barrier: 0.36 ± 0.03 eV
Reaction energy: -1.11 ± 0.02 eV

Reactant: CC[CH+]CS(C)=O
Product: CCC(C)C[S+]=O
Barrier: 1.01 ± 0.02 eV
Reaction energy: -0.15 ± 0.02 eV

* * *

Reactant: O=C(O)C(Cc1ccncc1)OC(F)(F)F
Product: O=C1O[C@@]2(C=CN=CC2)C[C@H]1OC(F)(F)F
Barrier: 2.89 ± 0.05 eV
Reaction energy: 1.15 ± 0.05 eV

Reactant: O=C(O)C(Cc1ccncc1)OC(F)(F)F
Product: O=C1O[C@@H]2C=NC=C[C@H]2C[C@H]1OC(F)(F)F
Barrier: 3.60 ± 0.05 eV
Reaction energy: 1.38 ± 0.05 eV

Reactant: O=C(O)C(Cc1ccncc1)OC(F)(F)F
Product: O=C1O[C@@H]2C=NC=C[C@H]2C[C@@H]1OC(F)(F)F
Barrier: 3.69 ± 0.05 eV
Reaction energy: 1.39 ± 0.05 eV